Computed reactions and their energies (gas phase, no zero-point energy; relative to separate molecules; products in contact; ±2 kcal/mol)

Reactant: C=C1OCS1.N#CC#COO
Product: N#CC(=C=O)CC1=[S+]CO1.[OH-]
Reaction energy: -25.4 kcal/mol